Loss of water: 15 computed examples (gas phase, electronic energies; products apart; closed-shell steps only)

reaction energy in kcal/mol
CCC[N+]1(CC)[BH2-]C1(C)O → C=C1[BH2-][N+]1(CC)CCC.O: 22.6 ± 0.7
CCC(C)C(=O)CN(C)O → CCC(C)C(=O)/C=N\C.O: -17.5 ± 0.7
O=C(O)CCC(F)c1cccs1 → O.O=C=CCC(F)c1cccs1: 38.7 ± 0.8
C/C(CCO)=N\CN → C=C/C(C)=N/CN.O: 15.1 ± 0.6
C=CC(O)C(C)(O)O → C=C=CC(C)(O)O.O: 27.8 ± 0.3
C=C1CNO[C@]1(F)[C@H](O)S → C=C1CNOC1(F)C=S.O: 15.4 ± 0.7
CO/N=C/C(O)O → CO/N=C/C=O.O: 7.9 ± 0.5
OCC(O)F → O.O/C=C/F: 26.4 ± 0.4
OCCN(O)CBr → O.OCC/N=C/Br: -22.3 ± 0.5
COCC1(O)CN1 → COCC1=NC1.O: 24.2 ± 0.5
O=C(O)CC(=O)O/N=C\Cl → O.O=C=CC(=O)O/N=C\Cl: 30.2 ± 0.7
CN(O)C(C)(C)CCl → C=NC(C)(C)CCl.O: -22.2 ± 0.6
CC1=C(O)NCN(O)N1 → CC1=C(O)NCN=N1.O: -22.9 ± 0.6
NC(F)CCC(=O)O → NC(F)CC=C=O.O: 38.8 ± 0.6
OCCCC(O)F → C=CCC(O)F.O: 11.5 ± 0.5